Isomers by computed energy, kcal/mol (gas phase, no zero-point energy; best shapes found; machine-learned potential)

| isomer | energy |
|---|---|
| C[C@H]1O[C@@]12C=CCCN2C | 0.0 |
| C/N=C/CC=C=CC(C)O | 15.4 ± 0.7 |
| CC(O)C1=C=CCCN1C | 25.5 ± 0.7 |

---

| isomer | energy |
|---|---|
| CO[C@H]1SCO[C@@H](S)O[C@H]1C | 0.0 |
| CO[C@@H](SCO)[C@H](C)OC=S | 2.5 ± 0.8 |
| CO[C@@H](SCOC=S)[C@H](C)O | 3.1 ± 0.8 |

---

| isomer | energy |
|---|---|
| O=C1C=N[Si]2(CC2)C1=S | 0.0 |
| C/C=[si]1/ncc(=O)c1=S | 10.7 ± 2.1 |
| C/C=[si]1\ncc(=O)c1=S | 10.8 ± 2.1 |
| OC1=C=N[Si]2(CC2)C1=S | 41.2 ± 2.1 |

---

| isomer | energy |
|---|---|
| CC1NCCC1=N | 0.0 |
| CC1NCC=C1N | 3.0 ± 0.5 |
| C[C@H]1N2CC[C@@]12N | 32.5 ± 0.5 |
| C[C@]12NC[C@H]1[C@H]2N | 34.6 ± 0.5 |

---

| isomer | energy |
|---|---|
| CCC1=NC(CC)OC1 | 0.0 |
| CC/C=N\C(C=O)CC | 13.2 ± 0.6 |
| CC/C=N\C(=C\O)CC | 21.0 ± 0.6 |
| CC/C=[NH+]\C(=C/[O-])CC | 25.1 ± 0.6 |

---

| isomer | energy |
|---|---|
| CN1P(O)CCCC1(C)N | 0.0 |
| CNP(O)CCCC(C)=N | 12.8 ± 0.7 |
| CNP(O)CC/C=C(\C)N | 15.5 ± 0.7 |